Calculated relative energies of isomers, kcal/mol (gas phase, electronic energies; best shapes found; from a machine-learned potential, ±0.5 kcal/mol)

isomer,energy
N=C/C=C\NC=O,0.0
OC1N=CC=CN1,6.6
N=C/C=C\N=C\O,16.6
NC=C=C/N=C/O,37.5
N/C=C\C1N=C1O,43.9

isomer,energy
C#CC(=C)C(=C)S,0.0
SC1=CCC2=C1C2,27.4
SC1C=CC2=C1C2,30.3
SC1=C2CC2=CC1,30.6

isomer,energy
C=C(C)/C(=N\C)C(C)OC,0.0
C=NC(=C(C)C)C(C)OC,1.4
COC1(C)C(=C(C)C)N1C,17.1

isomer,energy
C[C@@H]1CCC[C@@]1(C)C=O,0.0
C=CC[C@@H](C)[C@@H](C)C=O,19.4
C=CCC(O)/C(C)=C/C,26.1
C=CCC(C)/C(C)=C\O,26.2
C=CCC(O)/C(C)=C\C,26.6

isomer,energy
C[C@@H]1N[C@H](C)C(C)(C)S1,0.0
C[C@@H]1C[C@@](C)(S)[C@@H](C)N1,4.8
C/C=N/C(C)C(C)(C)S,13.2
C=CNC(C)C(C)(C)S,19.2
CCN1SC(C)(C)C1C,28.7

isomer,energy
CSC1=C(C)CCC1S,0.0
CSC1=CCCC1(C)S,1.0
CC/C(C)=C(\C=S)SC,17.6
CS/C=C(\C)CCC=S,20.7